Calculated reactions, lowest barriers found (gas phase, electronic energies; relative to the pair in contact; products in contact)

Reactions of C=C/C=C/c1ccc(C#N)cc1.C=[N+]([O-])[O-]

| product | barrier (kcal/mol) | reaction energy (kcal/mol) | kind |
|---|---|---|---|
| C=[C-]/C=C/c1ccc(C#N)cc1.C[N+](=O)[O-] | 31.5 ± 1.1 | 17.3 ± 1.1 | hydrogen transfer between molecules |

---

Reactions of C=C[O-].CCOS(C)(=O)=O

| product | barrier (kcal/mol) | reaction energy (kcal/mol) | kind |
|---|---|---|---|
| C=CO.C=S(=O)([O-])OCC | 5.7 ± 0.7 | 2.6 ± 0.7 | hydrogen transfer between molecules |
| C=COCC.CS(=O)(=O)[O-] | 11.1 ± 0.7 | -35.7 ± 0.8 | substitution at carbon |
| C=COC.CCOS(=O)[O-] | 23.9 ± 0.7 | -12.6 ± 0.7 | substitution at carbon |

---

Reactions of CCOS(C)(=O)=O.[NH2-]

| product | barrier (kcal/mol) | reaction energy (kcal/mol) | kind |
|---|---|---|---|
| C[CH-]OS(C)(=O)=O.N | 7.8 ± 0.6 | -3.6 ± 0.6 | hydrogen transfer between molecules |
| CCOS(C)(N)(=O)[O-] | 11.7 ± 0.6 | -1.7 ± 0.7 | addition |

---

Reactions of CCOS(C)(=O)=O.[N-]=[N+]=[N-]

| product | barrier (kcal/mol) | reaction energy (kcal/mol) | kind |
|---|---|---|---|
| CCN=[N+]=[N-].CS(=O)(=O)[O-] | 13.7 ± 0.7 | -23.8 ± 0.7 | substitution at carbon |
| CCOS(=O)[O-].CN=[N+]=[N-] | 30.1 ± 0.7 | 1.7 ± 0.7 | substitution at carbon |

---

Reactions of C#CCC(C)OS(C)(=O)=O.[N-]=[N+]=[N-]

| product | barrier (kcal/mol) | reaction energy (kcal/mol) | kind |
|---|---|---|---|
| C#CCC(C)N=[N+]=[N-].CS(=O)(=O)[O-] | 12.4 ± 0.9 | -30.1 ± 1.0 | substitution at carbon |
| C#CCC(C)OS1(C)([O-])=NN=NO1 | 62.6 ± 0.9 | 50.5 ± 0.9 | [3+2] cycloaddition |

---

Reactions of CS(=O)(=O)OCCc1ccc([N+](=O)[O-])cc1.[N-]=[N+]=[N-]

| product | barrier (kcal/mol) | reaction energy (kcal/mol) | kind |
|---|---|---|---|
| CS(=O)(=O)OCCC1=C[C@H]2N=[N+]=N[C@@]2(N([O-])[O-])C=C1 | 27.2 ± 1.3 | 14.8 ± 1.3 | [3+2] cycloaddition |

---

Reactions of CCOS(C)(=O)=O.[BH4-]

| product | barrier (kcal/mol) | reaction energy (kcal/mol) | kind |
|---|---|---|---|
| B.CC.CS(=O)(=O)[O-] | 24.4 ± 0.6 | -15.2 ± 0.6 | loss of ethane |
| B.C.CCOS(=O)[O-] | 39.1 ± 0.6 | 7.4 ± 0.6 | loss of methane |
| CS(=O)[O-].[BH3-][OH+]CC | 61.1 ± 0.6 | -13.6 ± 0.6 |  |
| B.CCO.CS(=O)[O-] | 63.7 ± 0.7 | 13.4 ± 0.6 | loss of ethanol |

---

Reactions of CC([SiH3])OS(C)(=O)=O.[Br-]

| product | barrier (kcal/mol) | reaction energy (kcal/mol) | kind |
|---|---|---|---|
| CBr.CC1OS(=O)O[SiH3-]1 | 28.4 ± 0.6 | 10.8 ± 0.8 |  |
| CBr.CC([SiH3])OS(=O)[O-] | 30.0 ± 0.7 | 11.3 ± 0.7 | substitution at carbon |
| CC=O.CS(=O)[O-].[SiH3]Br | 49.0 ± 0.9 | 4.1 ± 0.7 | loss of acetaldehyde |
| CC([SiH3])OBr.CS(=O)[O-] | 68.8 ± 0.7 | 62.0 ± 0.7 | substitution at oxygen |

---

Reactions of C#CC(C)OS(C)(=O)=O.[C-]#N

| product | barrier (kcal/mol) | reaction energy (kcal/mol) | kind |
|---|---|---|---|
| C#CC(C)OS(=C)(=O)[O-].C#N | 10.0 ± 0.8 | 5.5 ± 0.8 | hydrogen transfer between molecules |
| CC=C=CC#N.CS(=O)(=O)[O-] | 10.8 ± 0.8 | -53.1 ± 0.8 |  |
| [CH-]=C(C#N)C(C)OS(C)(=O)=O | 16.0 ± 0.8 | -13.1 ± 0.8 | addition |
| C#CC(C)OS(=O)[O-].CC#N | 22.3 ± 0.8 | -35.5 ± 0.8 | substitution at carbon |

---

Reactions of CC(Br)OS(C)(=O)=O.[F-]

| product | barrier (kcal/mol) | reaction energy (kcal/mol) | kind |
|---|---|---|---|
| C=COS(C)(=O)=O.F.[Br-] | 0.5 ± 0.6 | -31.7 ± 0.8 | loss of bromide |
| CC(F)OS(C)(=O)=O.[Br-] | 1.3 ± 0.7 | -49.4 ± 0.8 | substitution at carbon |
| C=CBr.CS(=O)(=O)[O-].F | 3.0 ± 0.6 | -27.9 ± 0.7 | loss of hydrogen fluoride |
| CC(F)Br.CS(=O)(=O)[O-] | 8.3 ± 0.6 | -42.5 ± 0.6 | substitution at carbon |

---

Reactions of CCOS(C)(=O)=O.C[O-]

| product | barrier (kcal/mol) | reaction energy (kcal/mol) | kind |
|---|---|---|---|
| CCOC.CS(=O)(=O)[O-] | 7.1 ± 0.6 | -51.7 ± 0.6 | substitution at carbon |
| C=C.CO.CS(=O)(=O)[O-] | 15.8 ± 0.7 | -44.0 ± 0.7 | loss of ethylene |
| CC=O.CO.CS(=O)[O-] | 27.1 ± 0.7 | -27.9 ± 0.6 | loss of methanol |

---

Reactions of CCOS(C)(=O)=O.O=N[O-]

| product | barrier (kcal/mol) | reaction energy (kcal/mol) | kind |
|---|---|---|---|
| CCON=O.CS(=O)(=O)[O-] | 12.6 ± 0.7 | -21.0 ± 0.8 | substitution at carbon |
| C=C.CS(=O)(=O)[O-].O=NO | 25.0 ± 0.7 | -1.3 ± 0.7 | loss of ethylene |
| CCOS(=O)[O-].CON=O | 29.0 ± 0.7 | 4.7 ± 0.7 | substitution at carbon |